Easiest reactions found, calculated (electronic energies, gas phase; relative to separate molecules; products apart, ions in contact; closed-shell steps only; machine-learned potential)

reaction, reaction energy, barrier (eV)
C/N=C(\O)C(Cl)/N=N/O >> C/N=C(\O)C(Cl)NN=O  -0.14 ± 0.03  1.46 ± 0.03
C/N=C(\O)C(Cl)/N=N/O >> CN=C=O.ON/N=C/Cl  0.65 ± 0.03  2.11 ± 0.03
C/N=C(\O)C(Cl)/N=N/O >> C/N=C(\O)C(Cl)/N=[NH+]/[O-]  0.43 ± 0.03  2.71 ± 0.03
C/N=C(\O)C(Cl)/N=N/O >> C/N=C(O)/C(Cl)=N\NO  0.49 ± 0.03  3.00 ± 0.03
COP(C)NO.Cc1[nH+][c-]co1 >> COP(C)NO.Cc1ncco1  -2.07 ± 0.04  1.20 ± 0.04
COP(C)NO.Cc1[nH+][c-]co1 >> COP(C)[NH+]([O-])C1C=NC(C)O1  -1.30 ± 0.04  2.17 ± 0.04
C=C1CN=NC(S)=C1Br >> C=C1CN=[NH+]C([S-])=C1Br  0.54 ± 0.09  1.21 ± 0.03
C=C1CN=NC(S)=C1Br >> C=C=C(Br)/C(S)=N\N=C  1.20 ± 0.03  1.98 ± 0.03
C=C1CN=NC(S)=C1Br >> C=C1C=NN=C(S)C1Br  -0.31 ± 0.03  2.01 ± 0.03
C=C1CN=NC(S)=C1Br >> SC1=NN2CC(=C1Br)C2  2.63 ± 0.03  2.70 ± 0.03
C=C1CN=NC(S)=C1Br >> CC1=C(Br)C(=S)N=NC1  -0.10 ± 0.03  2.76 ± 0.03
CC/C(N)=C/C#CCS >> CCC(=N)C=C=CCS  0.11 ± 0.03  1.95 ± 0.03
CC/C(N)=C/C#CCS >> CC/C(N)=C/C=C1\CS1  -0.22 ± 0.03  2.58 ± 0.03
CC/C(N)=C/C#CCS >> C/C=C(/N)C=C=CCS  0.21 ± 0.03  3.43 ± 0.03
CC(O)(Cl)/C=C/CN >> CC(=O)/C=C/CN.Cl  0.26 ± 0.02  1.21 ± 0.02
CC(O)(Cl)/C=C/CN >> C/C(O)=C\C(Cl)CN  -0.02 ± 0.02  1.42 ± 0.02
CC(O)(Cl)/C=C/CN >> C[C@@]1(Cl)O[C@H]1CCN  0.53 ± 0.02  3.13 ± 0.02
CC(O)(Cl)/C=C/CN >> C=C(Cl)/C=C/CN.O  0.66 ± 0.02  3.28 ± 0.02
CC(O)(Cl)/C=C/CN >> C[C@@](O)(Cl)C[C@H]1CN1  0.37 ± 0.02  3.48 ± 0.02
CO/C=C(\O)CO >> COCC(O)C=O  -0.28 ± 0.01  2.60 ± 0.01
CO/C=C(\O)CO >> COC1CC1(O)O  0.35 ± 0.01  3.34 ± 0.09
CO/C=C(\O)CO >> COC=C=CO.O  1.12 ± 0.01  3.98 ± 0.01
CO/C=C(\O)CO >> CO.COC=C=O  1.45 ± 0.01  5.05 ± 0.01
C[C@@H]1C[C@@H](F)P(O)C1 >> C[C@@H]1C[C@H](O)P(F)C1  -0.21 ± 0.02  2.37 ± 0.02
C[C@@H]1C[C@@H](F)P(O)C1 >> C=C(C)CC(F)PO  1.00 ± 0.02  2.70 ± 0.02
C[C@@H]1C[C@@H](F)P(O)C1 >> CC1C=CP(O)C1.F  0.39 ± 0.02  2.72 ± 0.03
C[C@@H]1C[C@@H](F)P(O)C1 >> C[C@H]1C=P[C@H](F)C1.O  1.36 ± 0.02  2.74 ± 0.02
C[C@@H]1C[C@@H](F)P(O)C1 >> CC(C)CC(F)P=O  0.76 ± 0.02  2.96 ± 0.03
C[C@@H]1C[C@@H](F)P(O)C1 >> CC(CCF)CP=O  0.67 ± 0.02  3.17 ± 0.02
FC1CCOC(=S)O1 >> O=CCCOC(F)=S  0.30 ± 0.02  2.63 ± 0.02
FC1CCOC(=S)O1 >> C=CC(F)OC(=O)S  -0.12 ± 0.03  2.71 ± 0.03
FC1CCOC(=S)O1 >> F.S=C1OC=CCO1  0.79 ± 0.02  2.75 ± 0.02
FC1CCOC(=S)O1 >> O=C(S)OC/C=C/F  0.09 ± 0.03  2.84 ± 0.02
FC1CCOC(=S)O1 >> O=C1OCCC(F)S1  -0.60 ± 0.02  2.99 ± 0.09
FC1CCOC(=S)O1 >> FC1CCO1.O=C=S  0.08 ± 0.03  3.16 ± 0.03
FC1CCOC(=S)O1 >> O=C(F)CCOC=S  -0.35 ± 0.02  3.25 ± 0.02
FC1CCOC(=S)O1 >> O=CCC(F)OC=S  0.38 ± 0.02  3.45 ± 0.09
CNC#C/N=C(/N)O >> CNC=C=NC(N)=O  -0.64 ± 0.02  1.01 ± 0.02
CNC#C/N=C(/N)O >> CNC#CNC(=N)O  0.12 ± 0.02  2.09 ± 0.02
CNC#C/N=C(/N)O >> C/N=C\C=N\C(N)=O  -1.37 ± 0.02  3.04 ± 0.02
CNC#C/N=C(/N)O >> CN=C=C=NC(N)O  0.98 ± 0.03  4.09 ± 0.03
CC(=O)OCC[NH3+] >> C=C[NH3+].CC(=O)O  0.33 ± 0.02  2.41 ± 0.02
CC(=O)OCC[NH3+] >> C/C(O)=[O+]/CCN  0.98 ± 0.02  4.21 ± 0.02
CC1=C(Cl)C1Cl >> CC1(Cl)C=C1Cl  0.13 ± 0.02  1.40 ± 0.02
CC1=C(Cl)C1Cl >> CC1=CC1(Cl)Cl  -0.04 ± 0.02  1.45 ± 0.02
CC1=C(Cl)C1Cl >> C=C1C=C1Cl.Cl  1.27 ± 0.02  1.66 ± 0.02
CC1=C(Cl)C1Cl >> CC(Cl)=C=CCl  -0.51 ± 0.02  2.21 ± 0.09
CC1=C(Cl)C1Cl >> C=C1C(Cl)=C1Cl.[H][H]  2.15 ± 0.02  3.75 ± 0.02
C=C(C)C(=C)N(C)CNC >> C=C(C)/C(C)=N/C.C=NC  0.51 ± 0.03  2.13 ± 0.03
C=C(C)C(=C)N(C)CNC >> C=C(C)C(=C)NC.C=NC  0.63 ± 0.03  2.91 ± 0.03